Calculated barriers (gas phase, electronic energies; relative to separate molecules; closed-shell steps only)

CC(=O)O[SiH2]Cl.O=[O+][O-]
- CC(=O)O[SiH](Cl)OOO: activation energy 72 ± 3 kJ/mol  (addition)
- CC1(O[SiH2]Cl)OOOO1: activation energy 117 ± 3 kJ/mol  ([3+2] cycloaddition)
- O=C(COOO)O[SiH2]Cl: activation energy 128 ± 9 kJ/mol  (addition)

CC1(C)O[C@@H]2[C@H]1[C@]2(N)CBr
- CC(C)=CC(N)(C=O)CBr: activation energy 151 ± 9 kJ/mol
- CC1(C)CC(C(=N)CBr)O1: activation energy 252 ± 3 kJ/mol
- CC1(C)OCC1C(=N)CBr: activation energy 256 ± 3 kJ/mol
- CC(C)=O.NC1(CBr)C=C1: activation energy 291 ± 3 kJ/mol  (retro-[2+2] cycloaddition)

C=C(N)NC1CNC1=C
- C[C@@]12CC(=N)N[C@@H]1CN2: activation energy 231 ± 3 kJ/mol
- C=C(N)NC1CCC1=N: activation energy 240 ± 9 kJ/mol  ([1,3] shift of a group)
- C=C1C=CN1.CC(=N)N: activation energy 265 ± 3 kJ/mol
- C=C(N)N[C@@H]1CN2C[C@@H]12: activation energy 318 ± 3 kJ/mol

CC(C)(C)[SiH2]Cl.CN(C)C
- CC(C)(C)[SiH3].CN(C)CCl: activation energy 269 ± 3 kJ/mol
- C.CN(C)[SiH](Cl)C(C)(C)C: activation energy 303 ± 3 kJ/mol